Calculated reactions, lowest barriers found (gas phase, electronic energies; reactants and products apart; closed-shell steps only; machine-learned potential)

CC1OCCS1.S/C=C/OCCl
  C[C@@H]1O[C@@H]([C@H](CS)OCCl)CS1   barrier 85.2 ± 0.8 kcal/mol, ΔE -28.2 ± 0.8 kcal/mol

* * *

O=C1CNCN1O
  O=C1CNC[NH+]1[O-]   barrier 59.0 ± 0.5 kcal/mol, ΔE 28.0 ± 0.5 kcal/mol
  O.O=C1CNC=N1   barrier 68.2 ± 0.5 kcal/mol, ΔE -31.7 ± 0.5 kcal/mol
  O=CCN/C=N/O   barrier 76.5 ± 0.5 kcal/mol, ΔE 11.6 ± 0.5 kcal/mol
  OC1=CNCN1O   barrier 84.2 ± 0.5 kcal/mol, ΔE 23.7 ± 0.5 kcal/mol
  CNC[N+]([O-])=C=O   barrier 87.9 ± 0.5 kcal/mol, ΔE 50.7 ± 0.5 kcal/mol
  O=NCNC[C]O   barrier 98.0 ± 2.1 kcal/mol, ΔE 83.2 ± 0.5 kcal/mol

* * *

C=CC1C=C(C)OC(=N)O1
  C=C/C=C/C(C)=O.N=C=O   barrier 27.2 ± 0.7 kcal/mol, ΔE -8.2 ± 0.7 kcal/mol
  C=C/C=C\C(C)=O.N=C=O   barrier 31.8 ± 0.7 kcal/mol, ΔE -6.2 ± 0.7 kcal/mol
  C/C1=C/C=C/CNC(=O)O1   barrier 38.3 ± 0.7 kcal/mol, ΔE 5.9 ± 0.7 kcal/mol
  C#C.CC1C=COC(=N)O1   barrier 77.9 ± 0.7 kcal/mol, ΔE 42.1 ± 0.7 kcal/mol

* * *

NCCC1=C[C@@H]1C[C@@H](N)CO
  NCC[C@@H]1[C@H]2C[C@@H](N)CO[C@@H]12   barrier 50.2 ± 0.8 kcal/mol, ΔE -30.4 ± 0.8 kcal/mol
  C=O.NCCC1=CC1CCN   barrier 92.3 ± 0.8 kcal/mol, ΔE 21.6 ± 0.8 kcal/mol
  CC1C=C1CCN.N=CCO   barrier 104.5 ± 0.8 kcal/mol, ΔE 17.2 ± 0.8 kcal/mol